Calculated reaction path (gas phase, electronic energies; from a machine-learned potential, ±3 kJ/mol)

C=C1CCNC1(C)C → C=C1[CH-]C[NH2+]C1(C)C (hydrogen shift)

21
reactant, positions in Å
C -2.14 0.27 0.42
C -0.81 0.39 0.46
C -0.03 1.49 1.13
C 1.32 1.41 0.44
N 1.47 -0.04 0.27
C 0.17 -0.56 -0.20
C 0.05 -0.47 -1.73
C 0.00 -2.00 0.26
H -2.61 -0.56 -0.08
H -2.78 1.00 0.90
H 0.09 1.27 2.19
H -0.51 2.47 1.04
H 2.14 1.81 1.04
H 1.29 1.96 -0.51
H 2.21 -0.27 -0.38
H 0.80 -1.11 -2.20
H 0.19 0.55 -2.08
H -0.94 -0.80 -2.05
H 0.09 -2.05 1.34
H 0.77 -2.63 -0.19
H -0.97 -2.38 -0.04

21
transition state, 279 kJ/mol above the reactant
C -2.21 0.38 0.33
C -0.88 0.52 0.43
C -0.05 1.50 1.12
C 1.23 1.55 0.31
N 1.38 0.06 0.37
C 0.10 -0.49 -0.18
C 0.09 -0.47 -1.70
C -0.08 -1.90 0.35
H -2.66 -0.49 -0.12
H -2.88 1.13 0.73
H 0.94 0.24 1.49
H -0.49 2.39 1.53
H 2.07 2.00 0.84
H 1.20 1.89 -0.72
H 2.23 -0.38 0.03
H 0.83 -1.15 -2.11
H 0.26 0.53 -2.09
H -0.90 -0.78 -2.04
H -0.09 -1.90 1.44
H 0.71 -2.56 -0.00
H -1.03 -2.30 0.01

21
product, 225 kJ/mol relative to the reactant
C -2.26 0.32 0.39
C -0.92 0.57 0.43
C -0.15 1.65 0.91
C 1.24 1.56 0.40
N 1.39 0.05 0.36
C 0.04 -0.46 -0.15
C 0.07 -0.43 -1.67
C -0.15 -1.87 0.38
H -2.64 -0.64 0.10
H -2.97 1.06 0.72
H 1.49 -0.26 1.32
H -0.55 2.57 1.29
H 2.01 1.97 1.04
H 1.46 1.88 -0.64
H 2.16 -0.28 -0.22
H 0.80 -1.13 -2.08
H 0.29 0.57 -2.04
H -0.92 -0.70 -2.03
H -0.17 -1.87 1.47
H 0.64 -2.54 0.03
H -1.10 -2.26 0.03

Bond lengths, start to saddle to product (Å; atoms in order): C3–H11 1.09, 1.64, 2.55; N5–H11 2.70, 1.22, 1.02


CC1=C(F)C(N)=CCO1 → C=C/C(N)=C(/F)C(C)=O (ring opening)

17
reactant, positions in Å
C 1.03 1.09 2.09
C 0.33 0.41 0.98
C 0.87 0.03 -0.19
F 2.19 0.22 -0.42
C 0.06 -0.40 -1.32
N 0.67 -0.42 -2.56
C -1.22 -0.72 -1.04
C -1.59 -0.81 0.41
O -1.01 0.26 1.17
H 0.48 1.99 2.36
H 2.04 1.36 1.81
H 1.07 0.45 2.97
H 0.03 -0.44 -3.34
H 1.41 0.25 -2.69
H -1.93 -0.97 -1.81
H -2.66 -0.73 0.56
H -1.23 -1.75 0.86

17
transition state, 74 kJ/mol above the reactant
C -0.54 -0.22 -2.47
C -0.51 -0.39 -0.98
C 0.71 -0.29 -0.30
F 1.84 -0.16 -1.08
C 0.81 0.28 0.98
N 1.92 0.99 1.31
C -0.33 0.21 1.80
C -1.24 -0.78 1.44
O -1.63 -0.57 -0.41
H -0.67 -1.20 -2.94
H -1.41 0.38 -2.73
H 0.37 0.24 -2.86
H 1.90 1.55 2.14
H 2.56 1.24 0.58
H -0.59 1.03 2.45
H -0.86 -1.75 1.18
H -2.24 -0.76 1.85

17
product, -2 kJ/mol relative to the reactant
C -0.33 -0.24 -2.78
C -0.60 -0.31 -1.30
C 0.55 -0.05 -0.44
F 1.73 0.05 -1.13
C 0.66 0.23 0.89
N 1.91 0.52 1.38
C -0.40 0.27 1.90
C -1.48 -0.51 1.99
O -1.72 -0.55 -0.87
H 0.39 -1.02 -3.06
H -1.26 -0.39 -3.31
H 0.11 0.71 -3.05
H 1.95 0.99 2.26
H 2.64 0.74 0.72
H -0.22 1.00 2.68
H -1.71 -1.26 1.26
H -2.15 -0.38 2.82

Bond lengths, start to saddle to product (Å; atoms in order): C8–O9 1.44, 1.90, 2.87


CC1OC(Br)=NN=C1F → C/C=C(F)\N=N/C(=O)Br (ring opening)

13
reactant, positions in Å
C 0.61 -1.39 0.01
C 0.71 0.11 -0.15
O 0.25 0.79 1.04
C -1.09 0.87 1.08
Br -1.75 0.94 2.83
N -1.90 0.91 0.10
N -1.31 1.03 -1.18
C -0.12 0.64 -1.27
F 0.49 0.69 -2.45
H 1.02 -1.87 -0.88
H 1.18 -1.71 0.88
H -0.42 -1.70 0.13
H 1.74 0.44 -0.27

13
transition state, 182 kJ/mol above the reactant
C 0.56 -1.44 -0.11
C 0.86 -0.05 -0.54
O 0.24 0.60 1.37
C -0.98 0.72 1.28
Br -1.92 1.28 2.84
N -1.85 0.66 0.22
N -1.33 0.92 -0.98
C -0.05 0.76 -1.22
F 0.44 1.50 -2.23
H 0.98 -2.11 -0.86
H 1.06 -1.65 0.84
H -0.50 -1.63 -0.02
H 1.90 0.19 -0.71

13
product, 71 kJ/mol relative to the reactant
C 1.03 -1.15 -0.37
C 0.82 0.26 -0.80
O -0.64 -0.81 2.11
C -1.14 0.06 1.51
Br -1.22 1.89 2.12
N -1.98 -0.11 0.34
N -1.64 0.33 -0.77
C -0.35 0.89 -0.93
F -0.44 2.11 -1.45
H 1.67 -1.65 -1.09
H 1.52 -1.20 0.60
H 0.10 -1.71 -0.30
H 1.68 0.84 -1.10

Bond lengths, start to saddle to product (Å; atoms in order): C2–O3 1.44, 2.11, 3.43